Calculated reaction path (electronic energies, gas phase; ±0.6 kcal/mol)

C=CC(/C=C(\C)O)CN → C/C=C\C=C(/C)O.C=N

Reactant (Å):
C -1.131 0.094 -2.192
C 0.146 0.044 -1.817
C 0.653 0.017 -0.398
C -0.428 0.161 0.626
C -0.838 -0.775 1.489
C -0.352 -2.177 1.616
O -1.821 -0.540 2.415
C 1.742 1.100 -0.230
N 1.314 2.479 -0.406
H -1.404 0.119 -3.237
H -1.931 0.094 -1.465
H 0.918 0.037 -2.581
H 1.164 -0.940 -0.253
H -0.928 1.126 0.662
H 0.341 -2.441 0.826
H 0.136 -2.316 2.581
H -1.202 -2.858 1.580
H -2.105 0.375 2.340
H 2.536 0.900 -0.953
H 2.181 1.007 0.764
H 0.688 2.754 0.338
H 0.801 2.582 -1.273

Transition state (Å), 51 kcal/mol above it:
C -1.055 1.086 -1.903
C -0.125 0.051 -1.735
C 0.335 -0.364 -0.497
C -0.456 -0.223 0.731
C -0.557 -1.144 1.700
C 0.030 -2.512 1.711
O -1.292 -0.935 2.837
C 1.524 1.566 -0.256
N 0.876 2.550 -0.890
H -1.335 1.364 -2.911
H -1.845 1.200 -1.169
H 0.482 -0.224 -2.592
H 1.123 -1.105 -0.487
H -1.001 0.706 0.868
H 0.622 -2.703 0.824
H 0.647 -2.652 2.597
H -0.777 -3.244 1.755
H -1.657 -0.046 2.810
H 2.470 1.195 -0.629
H 1.329 1.436 0.799
H -0.190 2.093 -1.353
H 1.332 2.746 -1.778

Product (Å), at 13 kcal/mol:
C -1.166 1.177 -1.993
C -0.280 -0.020 -1.846
C -0.116 -0.755 -0.732
C -0.762 -0.502 0.541
C -0.599 -1.232 1.658
C 0.239 -2.450 1.835
O -1.231 -0.922 2.829
C 1.882 1.887 -0.017
N 1.542 3.054 -0.394
H -1.585 1.221 -2.997
H -1.994 1.165 -1.287
H 0.289 -0.310 -2.721
H 0.563 -1.596 -0.784
H -1.422 0.357 0.604
H 0.779 -2.710 0.932
H 0.951 -2.291 2.644
H -0.397 -3.288 2.120
H -1.775 -0.143 2.691
H 2.695 1.312 -0.460
H 1.333 1.416 0.792
H -0.607 2.101 -1.827
H 2.139 3.364 -1.159

Changing bonds at start, saddle and product (Å; atoms numbered as listed): C3-C8 1.54, 2.28, 3.39; N9-H21 1.01, 1.25, 2.75; C1-H21 4.10, 1.44, 1.09


COCC(CC=O)CB(O)O → COB(O)CC(CO)CC=O

Reactant (Å):
C -1.457 0.220 -0.590
C -0.479 1.173 0.133
C -0.812 1.410 1.613
C -0.840 0.155 2.440
O -0.109 -0.047 3.382
B -1.000 -1.271 -0.805
O -1.321 -1.860 -1.996
O -0.390 -1.945 0.223
C 0.967 0.718 0.011
O 1.180 0.268 -1.312
C 2.465 -0.285 -1.473
H -2.419 0.219 -0.065
H -1.670 0.618 -1.582
H -0.555 2.145 -0.358
H -0.091 2.092 2.064
H -1.803 1.867 1.675
H -1.584 -0.603 2.146
H -1.065 -2.779 -2.082
H -0.159 -2.856 0.036
H 1.176 -0.097 0.712
H 1.649 1.546 0.244
H 2.549 -0.616 -2.504
H 2.609 -1.137 -0.802
H 3.244 0.455 -1.268

Transition state (Å), 66 kcal/mol above it:
C -1.261 0.364 -0.595
C -0.459 1.241 0.417
C -1.093 1.309 1.817
C -1.107 -0.027 2.516
O -0.389 -0.274 3.458
B -0.221 -0.776 -1.060
O -0.555 -1.793 -1.999
O 0.252 -1.309 0.284
C 0.944 0.735 0.522
O 0.944 0.010 -1.553
C 2.052 -0.712 -2.041
H -2.146 -0.040 -0.101
H -1.596 0.979 -1.427
H -0.392 2.256 0.021
H -0.554 2.006 2.458
H -2.120 1.661 1.698
H -1.800 -0.787 2.128
H -1.363 -2.244 -1.764
H 0.930 -1.983 0.173
H 1.249 0.231 1.428
H 1.726 1.248 -0.011
H 1.755 -1.297 -2.911
H 2.460 -1.398 -1.290
H 2.830 -0.007 -2.324

Product (Å), at -2 kcal/mol:
C -0.923 -0.176 -0.323
C -0.127 0.693 0.658
C -0.971 1.202 1.834
C -1.460 0.138 2.780
O -1.321 0.201 3.980
B -0.159 -0.516 -1.662
O -0.419 -1.631 -2.411
O 0.675 -1.271 1.742
C 1.103 -0.040 1.162
O 0.781 0.350 -2.116
C 1.457 0.074 -3.338
H -1.241 -1.097 0.169
H -1.842 0.353 -0.598
H 0.234 1.569 0.114
H -0.414 1.932 2.423
H -1.860 1.701 1.434
H -2.002 -0.708 2.328
H -1.070 -2.202 -2.005
H 1.327 -1.555 2.383
H 1.619 0.574 1.904
H 1.789 -0.231 0.334
H 0.750 -0.002 -4.162
H 2.013 -0.860 -3.269
H 2.143 0.895 -3.520

Changing bonds at start, saddle and product (Å; atoms numbered as listed): B6-O8 1.37, 1.52, 3.59; C9-O10 1.41, 2.20, 3.32; B6-O10 2.72, 1.49, 1.36; O8-C9 3.00, 2.17, 1.43


O=CCC(S)CCO → C=CO.OC/C=C/S

Reactant (Å):
C 0.197 1.108 0.272
C -0.331 0.176 -0.816
C -0.082 -1.310 -0.538
C 1.386 -1.622 -0.387
O 1.977 -1.489 0.659
C -0.341 0.785 1.656
O -1.760 0.705 1.689
S 0.449 0.716 -2.377
H -0.077 2.133 0.004
H 1.288 1.068 0.310
H -1.404 0.323 -0.908
H -0.594 -1.589 0.383
H -0.496 -1.898 -1.357
H 1.919 -1.966 -1.287
H 0.020 -0.186 1.986
H 0.024 1.529 2.367
H -2.115 1.585 1.547
H -0.245 -0.090 -3.190

Transition state (Å), 59 kcal/mol above it:
C 0.108 0.936 0.311
C -0.479 0.229 -0.754
C 0.295 -1.867 -0.524
C 1.593 -1.426 -0.489
O 2.029 -0.722 0.503
C -0.639 0.955 1.622
O -1.917 1.578 1.549
S -0.122 0.786 -2.380
H 0.645 1.842 0.040
H 1.193 0.156 0.573
H -1.438 -0.247 -0.614
H -0.258 -1.960 0.399
H -0.070 -2.410 -1.386
H 2.213 -1.478 -1.384
H -0.840 -0.065 1.946
H -0.024 1.428 2.389
H -1.792 2.481 1.249
H -0.679 -0.236 -3.037

Product (Å), at 28 kcal/mol:
C -0.457 1.504 0.437
C -0.840 0.752 -0.598
C 0.653 -2.566 -0.949
C 1.845 -1.971 -0.909
O 2.133 -0.767 -0.361
C -0.984 1.290 1.823
O -1.888 2.309 2.231
S -0.351 1.081 -2.252
H 0.237 2.323 0.280
H 1.314 -0.331 -0.095
H -1.540 -0.061 -0.452
H -0.225 -2.122 -0.501
H 0.557 -3.530 -1.420
H 2.729 -2.429 -1.328
H -1.551 0.361 1.863
H -0.157 1.209 2.534
H -1.400 3.127 2.339
H -0.258 -0.200 -2.630

Changing bonds at start, saddle and product (Å; atoms numbered as listed): C1-H10 1.09, 1.36, 2.61; C2-C3 1.53, 2.25, 3.65; O5-H10 2.67, 1.21, 0.96